Calculated reactions (gas phase, electronic energies; ±0.5 kcal/mol)

CC(=O)OCCc1ccccc1

| product | barrier (kcal/mol) |
|---|---|
| C=Cc1ccccc1.CC(=O)O | 51.4 |
| C=C=O.OCCc1ccccc1 | 77.2 |
| CC=O.O=CCc1ccccc1 | 78.5 |
| C[C@]12OCCC3=C[C@H]1C=C[C@@H]3O2 | 80.5 |
| CC(=O)OCCC1=C=CC=CC1 | 109.6 |
| COCCc1ccccc1.[C-]#[O+] | 110.6 |